[R]CC(N)=O with nitrone ([3+2] cycloaddition): computed barriers against R (gas phase, electronic energies; relative to separate molecules; lowest routes found; ±0.7 kcal/mol)

R = cyano: C=[N+](C)[O-].N#CCC(N)=O → CN1COC(N)(CC#N)O1

| R | barrier (kcal/mol) | reaction energy (kcal/mol) |
|---|---|---|
| cyano | 18.2 | -5.1 |
| methyl | 19.1 | -5.3 |
| H | 19.5 | -5.3 |
| methylthio | 19.8 | -4.9 |
| carboxy | 21.2 | -3.1 |